Isomers, calculated energies in kJ/mol (gas phase, electronic energies; best shapes found; from a machine-learned potential)

| isomer | energy |
|---|---|
| CC#C[C@@](N)(CC)[C@H](N)C=O | 0 |
| CC#CC(N)(CC)/C(N)=C\O | 17 ± 3 |
| CC#CC([NH3+])(CC)/C(N)=C/[O-] | 160 ± 3 |

| isomer | energy |
|---|---|
| O=C=NC1=CCC(F)S1 | 0 |
| O=C/N=C1\C=CC(F)S1 | 49 ± 3 |
| O=C=NC(=S)/C=C\CF | 57 ± 3 |
| O=C=NC(=S)C/C=C/F | 63 ± 3 |
| O=C=NC(=S)[C@@H]1C[C@H]1F | 81 ± 3 |
| O=C1N=C2S[C@@H](F)C[C@@H]12 | 117 ± 3 |
| OC1=N[C@@]12C=C[C@@H](F)S2 | 181 ± 3 |

| isomer | energy |
|---|---|
| CC#C/N=C\SC(C)N | 0 |
| C=C=C=NCSC(C)N | 59 ± 3 |
| C=C[C]/N=C\SC(C)N | 74 ± 3 |
| C=C=C1[N-]CSC(C)[NH2+]1 | 143 ± 3 |

| isomer | energy |
|---|---|
| C=C(N=C=N)OCO | 0 |
| N=C1N=CC1OCO | 62 ± 2 |
| N=C1N2CC12OCO | 128 ± 2 |

| isomer | energy |
|---|---|
| COC(=O)C(C)O | 0 |
| COC(C)(O)C=O | 78 ± 1 |
| CO[C@@]1(O)C[C@@H]1O | 172 ± 1 |

| isomer | energy |
|---|---|
| CSC(C)/N=C(/C)C#N | 0 |
| C=C(C#N)NC(C)SC | 19 ± 3 |
| CSC1(C)N=C(C)C1=N | 68 ± 3 |
| C/C=N/C(C)=C=NSC | 141 ± 3 |
| CSC1CN[C]C(C)=N1 | 158 ± 3 |

| isomer | energy |
|---|---|
| N[C@@H]1CC[C@@H](S)CO1 | 0 |
| NC[C@@H]1C[C@@H](S)CO1 | 36 ± 2 |
| N/C=C/CC(S)CO | 63 ± 2 |
| C=C(S)CC(O)CN | 67 ± 2 |
| NC/C=C/C(S)CO | 86 ± 2 |

| isomer | energy |
|---|---|
| C[C@@H]1NC(=N)O[C@H]1C | 0 |
| C=CC(C)O/N=C\N | 230 ± 2 |
| C[C@@H]1ON(C=N)[C@H]1C | 273 ± 2 |

| isomer | energy |
|---|---|
| NCc1cnc(N)p1CN | 0 |
| NCC1=CNC2(N)NCP12 | 58 ± 3 |
| N=CC(CN)P1CN=C1N | 75 ± 3 |
| NCC1=CNC(N)=[NH+]C[P-]1 | 143 ± 3 |

| isomer | energy |
|---|---|
| CC(=C=N)N(C)C#CO | 0 |
| C[N+](=C=C[O-])C1=C(N)C1 | 50 ± 3 |
| C=C([C]N)N(C)C#CO | 86 ± 3 |
| CN(C#C[O-])C1CC1=[NH2+] | 96 ± 9 |
| CN(C#CO)C1=C(N)C1 | 101 ± 3 |